Calculated reactions, lowest barriers found (gas phase, electronic energies; relative to the pair in contact; products in contact; from a machine-learned potential, ±1.2 kcal/mol)

Reactant: C=[N+]([O-])[O-].FC(F)(F)c1ccc(CCCl)cc1
Product: O=[N+]([O-])CCCc1ccc(C(F)(F)F)cc1.[Cl-]
Barrier: 18.1 kcal/mol
Reaction energy: -35.1 kcal/mol